C=C/C=C\B(O)O with 5 partners: lowest calculated barriers found (electronic energies, gas phase; relative to separate molecules)

barrier and reaction energy in kcal/mol
ozone → C=C[C@@H]1OOO[C@@H]1B(O)O   3.6 ± 0.7   -52.6 ± 0.7
cyclopentadiene → C=C[C@@H]1[C@H](B(O)O)[C@H]2C=C[C@@H]1C2   19.1 ± 0.8   -23.0 ± 0.8
1,3-butadiene → C=C[C@@H]1CCC=C[C@@H]1B(O)O   24.8 ± 0.8   -37.8 ± 0.8
hydrogen cyanide → OB(O)C1C=CCN=C1   25.4 ± 0.6   -25.5 ± 0.6
2-methoxybutadiene → C=C[C@@]1(OC)CCC=C[C@H]1B(O)O   30.1 ± 2.2   -34.5 ± 0.9